Calculated reactions (electronic energies, gas phase; closed-shell steps only)

reaction, barrier (kcal/mol)
CC(C)=C(N)C1CCN1>>C=C(C)/C(N)=C/NCC  68.0 ± 0.7
CC(=N)[O-]>>C.N#C[O-]  50.6 ± 0.4
CC(=N)[O-]>>C=C([NH-])O  53.9 ± 0.3
CC(=N)[O-]>>C=C(N)[O-]  56.2 ± 0.3
CC(=N)[O-]>>C/N=C\[O-]  96.0 ± 0.4
C/C=[N+]1/[BH-](C)O/C(=C\O)C1=O>>C[CH-][N+]1=C(O)/C(=C/O)OB1C  82.2 ± 0.8
CCCC#CC(=N)CC>>CCC=C=C=C(N)CC  58.7 ± 0.6
CCCC#CC(=N)CC>>CCCC1=CC(=N)CC1  81.0 ± 2.1
CCCC#CC(=N)CC>>C/C=C(/N)C#CCCC  88.3 ± 0.6
CCCC#CC(=N)CC>>CCCC#CC1(N)CC1  89.7 ± 2.1
CCCC#CC(=N)CC>>C#CCCC.CCC#N  91.4 ± 0.6
CCCC#CC(=N)CC>>CC.CCCC#CC#N  103.7 ± 0.6